Calculated relative energies of isomers, kcal/mol (electronic energies, gas phase; best shapes found; from a machine-learned potential, ±0.4 kcal/mol)

O=C1C[C@@H](CO)[C@H](O)C1  0.0
O=CCC(=O)CCCO  9.8
OC[C@@H]1CC(O)=C[C@H]1O  10.4
C=C(O)CC(C=O)CO  16.6
C=C(O)CC(O)/C=C/O  21.7